Computed reactant, transition state and product (electronic energies, gas phase; ±0.6 kcal/mol)

COCN(C)/C=C/CF → C=O.CN(C)/C=C/CF (loss of formaldehyde)

21
reactant, positions in Å
C 1.3 -1.6 0.5
C 0.6 -0.5 0.7
N -0.7 -0.3 0.3
C -1.3 -1.3 -0.5
C -1.1 1.1 0.1
C 2.7 -1.8 1.0
F 2.7 -2.6 2.1
O -0.7 1.6 -1.1
C -1.1 2.9 -1.3
H 0.9 -2.5 -0.0
H 1.1 0.3 1.2
H -1.4 -2.2 -0.0
H -0.8 -1.4 -1.5
H -2.3 -0.9 -0.7
H -2.2 1.1 0.2
H -0.7 1.7 0.9
H 3.1 -0.8 1.4
H 3.4 -2.2 0.3
H -2.2 2.9 -1.3
H -0.7 3.2 -2.3
H -0.7 3.6 -0.6

21
transition state, 68.8 kcal/mol above the reactant
C 1.2 -1.8 0.7
C 0.8 -0.6 0.4
N -0.3 -0.3 -0.4
C -1.1 -1.4 -0.9
C -0.6 0.9 -0.7
C 2.4 -2.0 1.6
F 2.1 -2.8 2.7
O -0.6 3.2 -1.7
C -1.5 3.4 -0.7
H 0.8 -2.7 0.3
H 1.3 0.3 0.8
H -1.5 -2.0 -0.1
H -0.5 -2.0 -1.6
H -1.9 -1.0 -1.5
H -1.3 1.1 -1.4
H 0.1 1.7 -0.4
H 2.8 -1.1 2.0
H 3.2 -2.6 1.1
H -1.6 2.4 -0.1
H -2.5 3.6 -1.0
H -1.2 4.1 0.1

21
product, 11.9 kcal/mol relative to the reactant
C 1.3 -2.0 0.6
C 1.1 -0.8 0.1
N 0.1 -0.5 -0.9
C -0.8 -1.5 -1.2
C -0.4 0.8 -0.8
C 2.5 -2.1 1.6
F 2.0 -2.4 2.9
O -1.7 3.7 -0.7
C -2.4 4.4 -0.1
H 0.7 -2.9 0.4
H 1.7 0.1 0.4
H -1.4 -1.8 -0.4
H -0.3 -2.4 -1.5
H -1.4 -1.2 -2.0
H -0.9 1.1 -1.8
H 0.4 1.6 -0.7
H 3.1 -1.2 1.7
H 3.1 -3.0 1.4
H -1.2 1.0 -0.1
H -3.5 4.5 -0.3
H -2.0 5.0 0.8

Bond lengths, start to saddle to product (Å; atoms in order): C5–O8 1.42, 2.44, 3.10; C9–H19 1.09, 1.20, 3.66; C5–H19 2.62, 1.84, 1.10